Computed reactions and their energies (gas phase, no zero-point energy; reactants and products apart; closed-shell steps only; machine-learned potential)

From CPN(O)C=O.[SiH3]C(S)CS
1. CPN(O)[C@@H](O)S[C@@H]([SiH3])CS; ΔE +29 ± 3 kJ/mol  (addition)
2. CP/N=C/O.O[SiH2]C(S)CS; ΔE -261 ± 3 kJ/mol


From C/N=C/N(C)CC(C)([SiH3])C=O
1. CN[C@@H]1[SiH2][C@](C)(C=O)CN1C; ΔE -18 ± 3 kJ/mol
2. CNCC(C)([SiH3])C=O.[C-]#[N+]C; ΔE +114 ± 3 kJ/mol


From NP1CC=C=CC1
1. C#CC=C.C=PN; ΔE +104 ± 2 kJ/mol  (retro-[4+2] cycloaddition)
2. NP1CC=C2CC21; ΔE +23 ± 2 kJ/mol


From C#C[C@@H]1C[C@]1(C)N
1. C=C=CCC(C)=N; ΔE -56 ± 2 kJ/mol
2. C=C=CCC(=C)N; ΔE -37 ± 2 kJ/mol
3. C#CC(=C)C(C)N; ΔE -28 ± 2 kJ/mol
4. C#CC(C)C(=C)N; ΔE -38 ± 2 kJ/mol
5. CC1(N)C=C=CC1; ΔE +102 ± 9 kJ/mol  ([1,3] shift of a group)


From COC(=O)[SiH2]C
1. CO[SiH2]C.[C-]#[O+]; ΔE -50 ± 2 kJ/mol  (loss of carbon monoxide)
2. C/[O+]=C\O[SiH-]C; ΔE +161 ± 2 kJ/mol
3. CO/C(O)=[SiH]\C; ΔE +197 ± 2 kJ/mol  ([1,3] hydrogen shift)
4. CO.C[SiH]=C=O; ΔE +197 ± 2 kJ/mol  (loss of methanol)
5. C.O=C1OC[SiH2]1; ΔE +112 ± 2 kJ/mol  (loss of methane)


From CC1=C(Br)O[Si](C)(N)C1
1. CC(C[Si](C)=N)C(=O)Br; ΔE +214 ± 3 kJ/mol
2. CC(C)=C(Br)O[Si](C)=N; ΔE +187 ± 3 kJ/mol
3. C=C(C)C(Br)O[Si](C)=N; ΔE +186 ± 3 kJ/mol


From N#CC[SiH2]C#N
1. C=C=N[SiH2]C#N; ΔE +52 ± 2 kJ/mol  ([1,3] shift of a group)
2. [N-]=C=[SiH]CC#[NH+]; ΔE +210 ± 2 kJ/mol  ([1,4] hydrogen shift)
3. N#C[SiH2]C=C=N; ΔE +80 ± 2 kJ/mol
4. C=C=NC1=N[SiH2]1; ΔE +270 ± 2 kJ/mol


From C=C[C@@H](C)[C@H](O)F
1. C=CC(C)C=O.F; ΔE +54 ± 2 kJ/mol  (loss of hydrogen fluoride)
2. C[C@@H]1CCO[C@@H]1F; ΔE -37 ± 2 kJ/mol
3. C=CCC.O=CF; ΔE +47 ± 2 kJ/mol


From C[SiH2]Br
1. Br.C=[SiH2]; ΔE +322 ± 1 kJ/mol  (loss of hydrogen bromide)
2. C=[SiH]Br.[H][H]; ΔE +251 ± 1 kJ/mol  (loss of hydrogen)
3. [SiH3]CBr; ΔE +164 ± 1 kJ/mol


From C=C[SiH2]C
1. C[SiH]1CC1; ΔE +34 ± 1 kJ/mol
2. C/C=[SiH]/C; ΔE +78 ± 1 kJ/mol  ([1,3] hydrogen shift)
3. CC1C[SiH2]1; ΔE +77 ± 1 kJ/mol
4. C=C[SiH]=C.[H][H]; ΔE +238 ± 1 kJ/mol  (loss of hydrogen)
5. C=C.C=[SiH2]; ΔE +223 ± 1 kJ/mol  (loss of ethylene)
6. C#C.C[SiH3]; ΔE +189 ± 1 kJ/mol  (loss of acetylene)
7. C[SiH]1C=C1.[H][H]; ΔE +202 ± 1 kJ/mol  (loss of hydrogen)
8. C=C=[SiH]C.[H][H]; ΔE +263 ± 1 kJ/mol  (loss of hydrogen)
9. C.C1=C[SiH2]1; ΔE +180 ± 1 kJ/mol  (loss of methane)


From CCCC1(CC)CBSC1
1. CBSC/C(=C/CC)CC; ΔE +66 ± 3 kJ/mol
2. CCC.CCC1=CBSC1; ΔE +52 ± 3 kJ/mol
3. CCC/C(=C/BSC)CC; ΔE +58 ± 3 kJ/mol


From C=C(CO)C(F)(CN)OC
1. C/C(CO)=C(/F)CN.C=O; ΔE +86 ± 3 kJ/mol  (loss of formaldehyde)
2. C=C(CO)/C(=C\N)OC.F; ΔE +74 ± 3 kJ/mol  (loss of hydrogen fluoride)
3. C=N.CO/C(F)=C(/C)CO; ΔE +118 ± 3 kJ/mol
4. C/C(CO)=C(\F)CN.C=O; ΔE +75 ± 3 kJ/mol  (loss of formaldehyde)
5. CO[C@@](F)(CN)[C@@H](C)C=O; ΔE -43 ± 3 kJ/mol
6. CO[C@@](F)(CN)[C@]1(C)CO1; ΔE +43 ± 3 kJ/mol
7. CO[C@@](F)(CN)[C@@]1(C)CO1; ΔE +48 ± 3 kJ/mol
8. C=C(CO)C(=O)CN.CF; ΔE +45 ± 3 kJ/mol  (loss of fluoromethane)